[1,3] hydrogen shift: 10 computed examples (electronic energies, gas phase; closed-shell steps only; ±0.6 kcal/mol)

barrier, reaction energy in kcal/mol
C[BH-](C)/[NH+]=C/O | CB(C)NCO | 22.5 | -31.9
NC(=C=C=O)/N=C/S | NC(=C=C=O)NC=S | 28.9 | -7.7
C=C(C)N(CC)C(=C)N | [CH-]=C([NH3+])N(CC)C(=C)C | 74.7 | 67.0
C/C(N)=N/C(O)=S | C/C(N)=N/C(=O)S | 30.2 | -4.1
C=C(C=[NH2+])CN | C/C(C=[NH2+])=C/N | 62.9 | -6.9
C/C(=C\O)[SiH](C)[SiH2]Br | C[C@@H](C=O)[Si@@H](C)[SiH2]Br | 64.9 | -5.8
NC(=C=C=O)/N=C/S | N=C(C#C[O-])/[NH+]=C/S | 46.0 | 27.3
CO/N=C(\C)CON | CON/C(C)=C/ON | 64.8 | 13.6
CC(=O)/C=C(/C)P1NC1=O | CC(=O)/C=C(/C)P1N=C1O | 61.5 | 8.9
O=C1C[C@@H](S)[C@@H]2CP12 | OC1=C[C@@H](S)[C@@H]2CP12 | 73.1 | 8.5